Calculated reactions (gas phase, electronic energies; closed-shell steps only)

NOC[C@H]1CO[C@H]1O
→ NOCC(C=O)CO: activation energy 179 ± 2 kJ/mol
→ C=CCON.O=CO: activation energy 284 ± 9 kJ/mol  (retro-[2+2] cycloaddition)

---

C=C(ON)C(C)(N)S
→ C=C(ON)C(C)([NH3+])[S-]: activation energy 126 ± 2 kJ/mol  ([1,3] hydrogen shift)
→ C[C@@]1(N)S[C@]1(C)ON: activation energy 184 ± 2 kJ/mol
→ C[C@]1(N)S[C@]1(C)ON: activation energy 199 ± 2 kJ/mol